Computed activation energies (gas phase, electronic energies; relative to separate molecules; from a machine-learned potential)

reactant: C=C=CN1CSCO1
product: C=C/C=N\CSC=O
barrier: 32.2 ± 0.6 kcal/mol

reactant: C=C=CN1CSCO1
product: C=C1C=NCS1.C=O
barrier: 34.1 ± 0.6 kcal/mol

reactant: C=C=CN1CSCO1
product: C=C/C=N/CSC=O
barrier: 43.5 ± 0.6 kcal/mol

reactant: C=C=CN1CSCO1
product: C#C/C=N/CSCO
barrier: 48.2 ± 2.1 kcal/mol

---

reactant: C/C=C(\N=C/O)N(C)OCO
product: CCC(/N=C\O)=N/C.O=CO
barrier: 24.6 ± 0.8 kcal/mol

---

reactant: FC1=C=[PH]=C1Cl.NC1(N)C=C1
product: NC1(N)C[C@H]1[C@]1(F)C2=P[C@@]21Cl
barrier: 7.5 ± 0.8 kcal/mol

reactant: FC1=C=[PH]=C1Cl.NC1(N)C=C1
product: NC(N)=C/C=[PH+]\C1=C=C1F.[Cl-]
barrier: 16.7 ± 0.8 kcal/mol

---

reactant: C=NC1OC1=C.NCCC(O)F
product: CC(=O)/C=N\COC(F)CCN
barrier: 16.9 ± 0.9 kcal/mol

---

reactant: CC1=NCC1.SCO/C=N\S
product: C=C1CCN1C(NS)OCS
barrier: 35.4 ± 0.8 kcal/mol

reactant: CC1=NCC1.SCO/C=N\S
product: CC1=CCN1C(NS)OCS
barrier: 40.2 ± 0.8 kcal/mol

reactant: CC1=NCC1.SCO/C=N\S
product: C[C@]1([C@@H](NS)OCS)CC=N1
barrier: 45.1 ± 0.8 kcal/mol

reactant: CC1=NCC1.SCO/C=N\S
product: CC1CCN1S/N=C\OCS
barrier: 49.9 ± 0.8 kcal/mol

reactant: CC1=NCC1.SCO/C=N\S
product: CC/N=C(/C)S/N=C\OCS
barrier: 67.5 ± 0.8 kcal/mol

---

reactant: C=NC1=C(CC)C(C)SCC1
product: C/C=C1\C(=N/C)CCSC1C
barrier: 36.5 ± 0.8 kcal/mol

reactant: C=NC1=C(CC)C(C)SCC1
product: C=NC(=C)/C(=C/C)CC.C=S
barrier: 54.9 ± 0.8 kcal/mol

reactant: C=NC1=C(CC)C(C)SCC1
product: C/N=C1/CCSC(C)C12CC2
barrier: 63.5 ± 2.1 kcal/mol

reactant: C=NC1=C(CC)C(C)SCC1
product: C[C@H]1SCCC2=NCCC[C@H]21
barrier: 95.8 ± 0.8 kcal/mol